Isomers by computed energy, kcal/mol (gas phase, no zero-point energy; best shapes found)

isomer,energy
C1CS[C@@H]([C@@H]2CS2)C1,0.0
SC/C=C1/CCCS1,0.3 ± 0.6
C=CC1(S)CCCS1,5.7 ± 0.6
C=CCC(=S)CCS,20.4 ± 0.6

isomer,energy
C#CCC(C)(N)CCBr,0.0
C#CC(C)(CN)CCBr,2.8 ± 0.6
C=C1[C@@H](CBr)[C@]1(C)CN,4.8 ± 0.6

isomer,energy
C/C=C1\CC=C1C,0.0
C/C=C1/CC=C1C,0.6 ± 0.3
C=C=CC(=C)CC,5.8 ± 0.3
C=C=C(C=C)CC,6.4 ± 0.3
C#C[C@@H]1C[C@H]1CC,16.1 ± 0.3
C=C1[C@@H]2C[C@]12CC,26.7 ± 0.3
CCC12CC1=C2C,44.2 ± 0.3

isomer,energy
CC1=[C-]C(Br)CO1,0.0
CC#CC(Br)C[O-],6.8 ± 0.5
C[C-]=C=C(Br)CO,11.7 ± 0.5

isomer,energy
O=C=C=C(S)CO,0.0
O=C(S)C#CCO,0.2 ± 0.5
OCC#CC(O)=S,1.2 ± 0.5
OC=C=C=C(O)S,20.4 ± 0.5
OC(S)=C=C1CO1,34.4 ± 0.5

isomer,energy
CO[C@]1([C@H](C)C(=S)Br)SC1=O,0.0
CO[C@@]12S[C@@](Br)(OC1=S)[C@H]2C,0.8 ± 0.8
C/C=C(/Br)OC(=S)C(=S)OC,2.1 ± 0.8
C/C=C(/OC)C(=S)OC(=S)Br,11.2 ± 0.8